Reactions found by calculation (gas phase, electronic energies; relative to separate molecules; ±4 kJ/mol)

C#CC[c:2]1cc[cH:1]cn1.C[BH:3]C>>C#CC[C@@H:2]1C=C[C@@H:1]([B:3](C)C)C=N1
broken B3–H4; formed C1–B3, C2–H4
activation energy 141 kJ/mol, reaction energy -3 kJ/mol

C#CCc1n[cH:1]cc[cH:2]1.C[BH:3]C>>C#CCC1=N[CH:1]([B:3](C)C)C=C[CH2:2]1
broken B3–H4; formed C1–B3, C2–H4
activation energy 165 kJ/mol, reaction energy -9 kJ/mol

C#CC[c:2]1cc[cH:1]cn1.C[BH:3]C>>C#CC[C:2]1([B:3](C)C)C=C[CH2:1]C=N1
broken B3–H4; formed C1–H4, C2–B3
activation energy 168 kJ/mol, reaction energy 6 kJ/mol

C#CCc1c[cH:1]cc[n:2]1.C[BH:3]C>>C#CCC1=C[CH:1]([B:3](C)C)C=C[NH:2]1
broken B3–H4; formed C1–B3, N2–H4
activation energy 239 kJ/mol, reaction energy -6 kJ/mol